Calculated barriers for different R in [R]C=O with formic acid (addition) (electronic energies, gas phase; relative to separate molecules; lowest routes found)

R = trifluoromethoxy: O=CO.O=COC(F)(F)F → O=COC(O)OC(F)(F)F

barrier, kJ/mol
C=O.O=CO → O=COCO: 35 ± 1
C#CCC=O.O=CO → C#CCC(O)OC=O: 39 ± 1
COC(=O)C=O.O=CO → COC(=O)C(O)OC=O: 39 ± 2
O=CC=O.O=CO → O=COC(O)C=O: 40 ± 1
O=CCF.O=CO → O=COC(O)CF: 41 ± 2
COCC=O.O=CO → COCC(O)OC=O: 42 ± 1
COc1ccc(C=O)cc1.O=CO → COc1ccc(C(O)OC=O)cc1: 43 ± 2
O=CC1CO1.O=CO → O=CO[C@@H](O)[C@@H]1CO1: 45 ± 1
C=CC=O.O=CO → C=CC(O)OC=O: 47 ± 1
NC(=O)C=O.O=CO → NC(=O)C(O)OC=O: 49 ± 2
O=CCCO.O=CO → O=COC(O)CCO: 50 ± 1
O=CO.O=Cc1ccc(Cl)cc1 → O=COC(O)c1ccc(Cl)cc1: 53 ± 4
O=CF.O=CO → O=COC(O)F: 56 ± 2
COC=O.O=CO → COC(O)OC=O: 58 ± 1
O=CO.O=CO → O=COC(O)O: 59 ± 1
O=CO.O=COC(F)(F)F → O=COC(O)OC(F)(F)F: 62 ± 3
CSC=O.O=CO → CSC(O)OC=O: 63 ± 2
CC(=O)NC=O.O=CO → CC(=O)NC(O)OC=O: 75 ± 3